Calculated reactions, lowest barriers found (electronic energies, gas phase; reactants and products apart; closed-shell steps only)

Reactant: C#[N+][O-].Nc1ccc(C2=CC(=O)NC2=O)cc1
Product: Nc1ccc([C@@]23C=NO[C@@H]2C(=O)NC3=O)cc1
Barrier: 12.8 ± 1.2 kcal/mol
Reaction energy: -36.9 ± 1.2 kcal/mol

Reactant: C#[N+][O-].Nc1ccc(C2=CC(=O)NC2=O)cc1
Product: Nc1ccc(C2=CC(=O)N=C2O/C=N\O)cc1
Barrier: 18.1 ± 1.2 kcal/mol
Reaction energy: -3.0 ± 1.2 kcal/mol


Reactant: CS.N=C=NCC(F)(F)F
Product: CS/C(N)=N\CC(F)(F)F
Barrier: 29.8 ± 0.7 kcal/mol
Reaction energy: -24.5 ± 0.7 kcal/mol

Reactant: CS.N=C=NCC(F)(F)F
Product: CS.N#CNCC(F)(F)F
Barrier: 43.1 ± 0.7 kcal/mol
Reaction energy: -2.8 ± 0.7 kcal/mol

Reactant: CS.N=C=NCC(F)(F)F
Product: N=C(CS)NCC(F)(F)F
Barrier: 71.0 ± 0.7 kcal/mol
Reaction energy: -25.8 ± 0.7 kcal/mol


Reactant: C[C@@]1(Br)CCCC[C@H]1CBr
Product: Br.CC1=C(CBr)CCCC1
Barrier: 45.6 ± 0.7 kcal/mol
Reaction energy: 19.4 ± 0.8 kcal/mol

Reactant: C[C@@]1(Br)CCCC[C@H]1CBr
Product: Br.C=C1CCCCC1CBr
Barrier: 46.3 ± 0.7 kcal/mol
Reaction energy: 22.6 ± 0.8 kcal/mol


Reactant: CN(C)C.CN=C=N
Product: CN=C=NC.CNC
Barrier: 70.4 ± 0.6 kcal/mol
Reaction energy: 3.9 ± 0.6 kcal/mol

Reactant: CN(C)C.CN=C=N
Product: CNC(=N)CN(C)C
Barrier: 71.4 ± 0.6 kcal/mol
Reaction energy: -26.0 ± 0.6 kcal/mol

Reactant: CN(C)C.CN=C=N
Product: C/N=C(/N)CN(C)C
Barrier: 77.8 ± 0.6 kcal/mol
Reaction energy: -23.0 ± 0.6 kcal/mol